Loss of ethanol: 7 computed examples (gas phase, electronic energies; products apart; closed-shell steps only; ±0.6 kcal/mol)

(reaction energy, barrier; kcal/mol)
CCO/C(S)=C(\C)C#N>>CC(=C=S)C#N.CCO  23  40
C=C(C)NN(C)OCC>>C=NNC(=C)C.CCO  -16  41
CCO/C(O)=C(/C)CCl>>CC(=C=O)CCl.CCO  17  42
CCOC(O)OCN>>CCO.NCOC=O  1  45
C=C(C)NN(C)OCC>>C=C(C)/N=N\C.CCO  -5  47
CCO[C@@](N)(CS)[C@@H](C)CF>>CC(CF)/C(N)=C/S.CCO  14  51
CN(CCO)C(=O)CCO>>CCO.CN1CCOC1=O  3  86